Easiest reactions found, calculated (gas phase, electronic energies; relative to separate molecules; machine-learned potential, ±2 kJ/mol)

From C=C/C=C/OC.CC(=O)c1ccco1

| product | barrier (kJ/mol) | reaction energy (kJ/mol) |
|---|---|---|
| CO[C@H]1C=CC[C@](C)(c2ccco2)O1 | 103 | -85 |
| CO/C=C/[C@H]1C[C@H]2C=C[C@]1(C(C)=O)O2 | 108 | -21 |
| CO/C=C/[C@H]1C[C@@H]2C=C[C@@]1(C(C)=O)O2 | 113 | -31 |